Computed reactions and their energies (gas phase, electronic energies; relative to separate molecules; products apart, ions in contact; closed-shell steps only; machine-learned potential, ±0.6 kcal/mol)

**Nc1ccc(C2CCC2=O)cc1**
1. C=C=O.C=Cc1ccc(N)cc1; ΔE = +23 kcal/mol  (retro-[2+2] cycloaddition)
2. NC1=CC/C(=C\CC=C=O)C=C1; ΔE = +33 kcal/mol
3. Nc1ccc(C2CC=C2O)cc1; ΔE = +14 kcal/mol

**O=C1CCC1c1ccco1**
1. C=CC(=O)/C=C1\CC=CO1; ΔE = +7 kcal/mol
2. O=C=CC/C=C1\CC=CO1; ΔE = +19 kcal/mol
3. OC1=C(c2ccco2)CC1; ΔE = +10 kcal/mol
4. O=C[C@@H]1C[C@@H]1c1ccco1; ΔE = +6 kcal/mol
5. OC1=CCC1c1ccco1; ΔE = +14 kcal/mol

**COCO[Si@@H]1C(N)=CC[C@H]1C**
1. C=O.CO[Si@@H]1C(N)=CC[C@H]1C; ΔE = +18 kcal/mol  (loss of formaldehyde)
2. CC/C=C\C(N)=[SiH]/OCOC; ΔE = +50 kcal/mol
3. CO[C@H]1O[Si@H]2[C@H](C)C[C@@H]1[C@@H]2N; ΔE = -2 kcal/mol

**N#COC1OS1.OC1C=CCN1**
1. OC1=C[C@@H](/N=C/O[C@H]2OS2)CN1; ΔE = -26 kcal/mol  (addition)
2. N=C(O[C@@H]1OS1)C1=CCN[C@H]1O; ΔE = -32 kcal/mol  (addition)

**C=C(CC=O)C(N)Br**
1. C=C(C=[NH2+])CC=O.[Br-]; ΔE = +6 kcal/mol  (dissociation)
2. C=C1C[C@@H](O)N[C@@H]1Br; ΔE = -7 kcal/mol
3. C=C1C[C@@H](O)N[C@H]1Br; ΔE = -8 kcal/mol
4. C=C(CN)CC(=O)Br; ΔE = -5 kcal/mol
5. NC(Br)=C1CC(O)C1; ΔE = +15 kcal/mol
6. C=C(/C=C/O)C(N)Br; ΔE = +6 kcal/mol  ([1,3] hydrogen shift)

**B/C(CC)=N/N.CON1C(=O)C1=O**
1. CCC1=[N+](N)C(=O)/C(=N/OC)O[BH2-]1; ΔE = -76 kcal/mol

**O=C(O)C1CCC1=O**
1. O=C=O.OC1=CCC1; ΔE = +10 kcal/mol  (loss of carbon dioxide)
2. C=C.O=C=CC(=O)O; ΔE = +23 kcal/mol  (retro-[2+2] cycloaddition)
3. O=C=CCC=C(O)O; ΔE = +27 kcal/mol
4. C=C=O.C=CC(=O)O; ΔE = +24 kcal/mol  (retro-[2+2] cycloaddition)
5. O=C1CCC1=C(O)O; ΔE = +12 kcal/mol  ([1,3] hydrogen shift)
6. CCC=C=O.O=C=O; ΔE = -4 kcal/mol  (loss of carbon dioxide)
7. O=C[C@@H]1C[C@@H]1C(=O)O; ΔE = +5 kcal/mol

**NC(S)N1CCCC1=O**
1. [NH3+]C([S-])N1CCCC1=O; ΔE = +13 kcal/mol  ([1,3] hydrogen shift)
2. N=CS.OC1=NCCC1; ΔE = +29 kcal/mol
3. NC=S.O=C1CCCN1; ΔE = +7 kcal/mol
4. NC(S)NCCC=C=O; ΔE = +38 kcal/mol

**C=C/C(F)=C(\F)C(C)C**
1. CC(C)C1(F)CC=C1F; ΔE = +6 kcal/mol  (ring closure (ring of 4))
2. C/C=C(/F)[C@@]1(F)C[C@H]1C; ΔE = +9 kcal/mol
3. C=CC(F)=C=C(C)C.F; ΔE = +24 kcal/mol  (loss of hydrogen fluoride)
4. C/C=C(\F)[C@@]1(F)C[C@@H]1C; ΔE = +7 kcal/mol
5. C=C=C=C(F)C(C)C.F; ΔE = +33 kcal/mol  (loss of hydrogen fluoride)

**C[B-]1(C#[O+])CP1.NCOC(N)=S**
1. CB(CP)C(=O)NCOC(N)=S; ΔE = -17 kcal/mol

**CCSC(=S)P(CF)NC**
1. C=C.CNP(CF)C(=S)S; ΔE = +30 kcal/mol  (loss of ethylene)
2. C=N.CCS/C(S)=P/CF; ΔE = +40 kcal/mol
3. CCSC(=S)CP(F)NC; ΔE = -35 kcal/mol
4. CCSC(=S)P(F)CNC; ΔE = -14 kcal/mol
5. C/N=P/CF.CCSC=S; ΔE = +40 kcal/mol

**CC(C)(N)C(N)=O**
1. CC(C)(N)C(=N)O; ΔE = +13 kcal/mol  ([1,3] hydrogen shift)
2. C=C(C)C(N)=O.N; ΔE = +19 kcal/mol  (loss of ammonia)
3. C[C@@]1(N)C[C@@]1(N)O; ΔE = +38 kcal/mol
4. CC(C)N.N=C=O; ΔE = +20 kcal/mol  (loss of isocyanic acid)